Isomers by computed energy, kcal/mol (electronic energies, gas phase; best shapes found)

O[C@@H]1OCC[C@@]1(P)Cl < O[C@@]1(P)CCO[C@@H]1Cl < O=C(P)CCOCCl < C=C[C@@](O)(P)[C@H](O)Cl < CCOC(Cl)C(=O)P < O=C(P)CC[OH+][CH-]Cl
0.0, 4.9 ± 0.6, 11.0 ± 0.6, 15.2 ± 0.6, 15.4 ± 0.6, 82.9 ± 0.6

---

O=C(O)C[CH+]c1ccc(F)cc1 < O=C(O)C1CC12C=C[C+](F)C=C2 < [O+]#CC(O)Cc1ccc(F)cc1 < O=C(O)[C@@H]1CC2=C[CH+]C(F)=C[C@H]21 < OC(O)=C1CC12C=C[C+](F)C=C2 < O=C(O)C1C[C+]2C=CC1(F)C=C2
0.0, 8.2 ± 0.9, 21.9 ± 0.9, 27.3 ± 0.9, 39.1 ± 0.9, 67.5 ± 0.9

---

CSC(=O)C(=N)S < NC(=S)C1(O)CS1 < N=C(S)C(=O)CS < N=C(S)C1(O)CS1 < N=C(S)/C(O)=C\S
0.0, 0.7 ± 0.5, 4.7 ± 0.5, 11.7 ± 0.5, 14.2 ± 0.5

---

NC1OCC=C1F < N=C/C(=C\F)CO < NC1OC/C1=C/F < F[C@@H]1[NH2+][C@H]2OC[C-]12
0.0, 3.7 ± 0.5, 20.6 ± 0.5, 87.0 ± 0.5

---

CSC1(C)CCCOP1 < CS[C@@]1(C)CC[C@@H](O)P1 < CS[C@@]1(C)CC[C@H](O)P1 < CSC(C)(P)CCC=O < CCC(C)(PC=O)SC
0.0, 11.7 ± 0.6, 12.3 ± 0.6, 22.1 ± 0.6, 22.9 ± 0.6

---

CC(=N)C(C)=C=C=N < CC1=NC1(C)C=C=N < C=C=NC(C)=C=CN < CC1=NC1(C)C#CN
0.0, 10.2 ± 0.6, 15.0 ± 0.6, 22.6 ± 0.6

---

N=C[C@@H]1C[C@H]1C=C=S < S=C/C=C/CC1C=N1 < S=C=C[C@@H]1C[C@@H]2N[C@H]12 < S=C=CC1[CH-][NH+]=CC1 < [S-]C1=CC2CC3C2[NH+]13
0.0, 13.5 ± 0.6, 17.4 ± 0.6, 18.7 ± 0.6, 21.2 ± 0.6

---

CC1=N[C@@H]2CO[C@]12C < C=C=N/C=C(/C)OC < C=C1N=CC1(C)OC < CCC1=NC=C1OC
0.0, 2.8 ± 0.6, 5.5 ± 0.6, 32.1 ± 0.6

---

CB1CC(Cl)C=N1 < CC1=NBCC1Cl < CBCC(Cl)C#N
0.0, 5.8 ± 0.5, 22.8 ± 0.5

---

SCC1BO1 < SBC1CO1 < OC12[BH2-][S+]1C2 < O=C1[BH2-][SH+]C1 < OC1=C[SH+][BH2-]1
0.0, 4.4 ± 0.3, 11.1 ± 0.3, 13.7 ± 0.3, 18.4 ± 0.4